Computed reactions, easiest found (electronic energies, gas phase; products apart; machine-learned potential)

**C=CC(O)(CBr)N1CO1**

| product | barrier (eV) | reaction energy (eV) |
|---|---|---|
| C=CC(O)(CBr)NC=O | 1.80 ± 0.09 | -2.96 ± 0.03 |
| C=CC(O)(CBr)[N+](=C)[O-] | 1.85 ± 0.03 | -0.39 ± 0.03 |
| C1NO1.C=CC(=O)CBr | 2.72 ± 0.03 | 0.58 ± 0.03 |
| C[C@@H]1O[C@@]1(CBr)N1CO1 | 3.29 ± 0.03 | 0.37 ± 0.03 |